Computed reactions, easiest found (gas phase, electronic energies; products apart; closed-shell steps only)

{
 "reactant": "CC1=C2C[C@@H]2N[Si@@H](C)P1N",
 "reactions_kj_mol": [
  {
   "product": "CC1=P[SiH](C)NC2=C1C2.N",
   "reaction_energy": 122,
   "barrier": 240,
   "error": 3,
   "type": "loss of ammonia"
  },
  {
   "product": "CC1=CCC=N[SiH](C)P1N",
   "reaction_energy": -82,
   "barrier": 313,
   "error": 3
  }
 ]
}

{
 "reactant": "CC#CC(C)C(C)=O",
 "reactions_kj_mol": [
  {
   "product": "C=C=C1[C@@H](C)[C@@]1(C)O",
   "reaction_energy": 135,
   "barrier": 239,
   "error": 1
  },
  {
   "product": "Cc1cc(C)c(C)o1",
   "reaction_energy": -129,
   "barrier": 245,
   "error": 1
  },
  {
   "product": "CC1=C=C(C)C(C)O1",
   "reaction_energy": 135,
   "barrier": 261,
   "error": 1
  },
  {
   "product": "CC#C/C(C)=C(\\C)O",
   "reaction_energy": 24,
   "barrier": 281,
   "error": 1,
   "type": "[1,3] hydrogen shift"
  },
  {
   "product": "C=C(O)C(C)C#CC",
   "reaction_energy": 49,
   "barrier": 294,
   "error": 1,
   "type": "[1,3] hydrogen shift"
  },
  {
   "product": "C=C=O.CC=C=CC",
   "reaction_energy": 125,
   "barrier": 298,
   "error": 1,
   "type": "loss of ketene"
  }
 ]
}